Calculated reactions, lowest barriers found (electronic energies, gas phase; products in contact; machine-learned potential, ±0.7 kcal/mol)

Start: [NH2+]=CCCc1ccccc1
  N/C=C\CC1=C[CH+]C=CC1   activation energy 46.9 kcal/mol   ΔE +33.8 kcal/mol  ([1,4] hydrogen shift)
  C=C[NH2+]C1C=CC=CC1=C   activation energy 49.5 kcal/mol   ΔE +41.7 kcal/mol  ([3,3] sigmatropic shift)
  [NH2+]=C1CCC2=CCC=CC12   activation energy 72.4 kcal/mol   ΔE +12.7 kcal/mol
  [NH2+]=C1CCC2=CC1C=CC2   activation energy 89.5 kcal/mol   ΔE +57.8 kcal/mol
  C#[NH+].CCc1ccccc1   activation energy 92.0 kcal/mol   ΔE +62.9 kcal/mol

Start: [NH2+]=CC[N+](=O)[O-]
  N/C=C\[N+](=O)O   activation energy 46.4 kcal/mol   ΔE -4.5 kcal/mol  ([1,3] hydrogen shift)
  [NH2+]=CCON=O   activation energy 66.7 kcal/mol   ΔE -8.6 kcal/mol  ([1,2] shift of a group)